[1,2] shift of a group: 6 computed examples (electronic energies, gas phase; closed-shell steps only; machine-learned potential, ±0.6 kcal/mol)

(reaction energy; kcal/mol)
- C1CN2OSC2C[SiH2]1 → O=S1C2C[SiH2]CCN21: -40.3
- C=NOSCO → C=NS(=O)CO: -29.3
- CC1=C=NCOCS1 → CC1([S-])C#[N+]COC1: 26.2
- CCC(=N)SN(C)S → CCC(=N)S/[SH]=N\C: 18.4
- NO[C@]1([SiH3])C[C@H](P)O1 → NOC1([SiH3])CC=[PH2]O1: 6.5
- CCP1[C@H](N)CS[C@H]1N → CCP1(N)=CCSC1N: 10.0